Computed reactant, transition state and product (gas phase, no zero-point energy; ±0.6 kcal/mol)

N#C/C=N\C(=O)CCC#N → N#C/C=[NH+]\C([O-])=C\CC#N ([1,3] hydrogen shift)

Reactant (Å):
C -0.7 -0.4 0.1
C 0.3 0.6 -0.4
O 0.7 1.5 0.3
N 0.7 0.4 -1.7
C 1.8 -0.3 -1.9
C -1.4 0.0 1.4
C -2.3 1.2 1.1
N -3.1 2.0 0.9
C 2.6 -0.9 -0.9
N 3.3 -1.4 -0.0
H -1.5 -0.6 -0.7
H -0.2 -1.4 0.3
H 2.2 -0.4 -2.9
H -0.7 0.3 2.1
H -2.0 -0.8 1.8

Transition state (Å), 71.8 kcal/mol above it:
C -0.6 -0.4 0.4
C 0.5 0.6 0.1
O 1.1 1.4 0.7
N 0.6 0.3 -1.3
C 1.6 -0.4 -1.8
C -1.7 -0.0 1.4
C -2.4 1.2 0.9
N -3.0 2.1 0.5
C 2.7 -0.7 -1.0
N 3.7 -1.0 -0.4
H -0.5 -0.1 -1.2
H -0.2 -1.4 0.4
H 1.5 -0.8 -2.8
H -1.3 0.2 2.4
H -2.4 -0.8 1.5

Product (Å), at 39.4 kcal/mol:
C -0.4 0.1 0.4
C 0.5 0.9 -0.2
O 0.9 2.0 0.2
N 1.0 0.5 -1.5
C 1.4 -0.7 -1.9
C -1.0 0.5 1.7
C -2.5 0.2 1.7
N -3.6 0.0 1.7
C 1.3 -1.9 -1.1
N 1.4 -2.9 -0.6
H 1.2 1.3 -2.1
H -0.7 -0.9 -0.0
H 1.7 -0.8 -3.0
H -0.9 1.6 1.8
H -0.6 0.0 2.5

Bond lengths, start to saddle to product (Å; atoms in order): C1–H11 1.09, 1.68, 3.19; N4–H11 2.59, 1.18, 1.01


COC/C=N\C(C)=O → CO/C=C/N=C(/C)O ([1,5] hydrogen shift)

Reactant (Å):
C 1.7 -1.3 2.1
C 1.4 0.0 1.5
O 2.2 0.7 0.8
N 0.1 0.5 1.8
C -0.7 0.8 0.8
C -0.5 0.5 -0.6
O -1.8 0.4 -1.2
C -1.6 0.2 -2.6
H 2.6 -1.7 1.8
H 1.7 -1.2 3.2
H 0.9 -2.0 1.9
H -1.7 1.2 1.1
H 0.1 -0.3 -0.8
H 0.0 1.4 -1.0
H -1.2 1.1 -3.1
H -2.6 0.1 -3.0
H -1.0 -0.6 -2.9

Transition state (Å), 31.8 kcal/mol above it:
C 1.8 -1.3 2.3
C 1.0 -0.6 1.3
O 1.3 -0.7 0.1
N -0.2 0.0 1.7
C -1.0 0.4 0.8
C -0.7 0.7 -0.6
O -1.7 0.9 -1.4
C -1.4 0.9 -2.8
H 2.8 -1.2 2.1
H 1.6 -0.9 3.3
H 1.5 -2.3 2.4
H -2.1 0.4 1.0
H 0.2 -0.3 -0.6
H 0.2 1.3 -0.7
H -0.6 1.7 -3.0
H -2.3 1.1 -3.3
H -0.9 -0.1 -3.1

Product (Å), at 4.1 kcal/mol:
C 1.9 -1.2 2.4
C 0.9 -0.9 1.3
O 1.1 -1.5 0.1
N -0.1 -0.2 1.6
C -1.1 0.1 0.6
C -0.8 0.8 -0.5
O -1.9 1.2 -1.4
C -1.4 1.4 -2.7
H 2.9 -0.9 2.0
H 1.7 -0.7 3.3
H 2.0 -2.3 2.5
H -2.1 -0.3 0.8
H 0.4 -1.2 -0.5
H 0.1 1.2 -0.7
H -0.6 2.1 -2.7
H -2.3 1.7 -3.2
H -1.1 0.4 -3.1

Bond lengths, start to saddle to product (Å; atoms in order): C6–H13 1.10, 1.34, 2.39; O3–H13 2.77, 1.31, 0.97


CO/C=C/Cl → [CH2-]/[O+]=C\CCl ([1,4] hydrogen shift)

Reactant (Å):
C 0.4 -0.9 -0.4
C 0.5 -0.8 0.9
Cl 1.2 -2.2 1.7
O -0.2 0.1 -1.2
C -0.6 1.3 -0.5
H 0.7 -1.7 -1.0
H 0.2 -0.0 1.5
H -1.0 1.9 -1.3
H -1.4 1.0 0.2
H 0.2 1.7 0.0

Transition state (Å), 60.0 kcal/mol above it:
C 0.1 -0.9 -0.5
C 0.4 -0.5 0.8
Cl 1.5 -1.6 1.6
O -0.3 0.1 -1.3
C -0.4 1.3 -0.6
H 0.4 -1.8 -1.1
H -0.4 -0.3 1.5
H -0.5 2.1 -1.2
H -1.3 1.3 0.2
H 0.6 0.7 0.5

Product (Å), at 48.0 kcal/mol:
C 0.3 -0.7 -0.5
C 0.4 -0.5 0.9
Cl 1.3 -1.8 1.7
O -0.2 0.2 -1.3
C -0.7 1.3 -0.8
H 0.7 -1.6 -1.1
H -0.5 -0.4 1.4
H -1.2 1.9 -1.6
H -0.8 1.5 0.2
H 1.0 0.4 1.1

Bond lengths, start to saddle to product (Å; atoms in order): C5–H10 1.09, 1.62, 2.74; C2–H10 2.73, 1.29, 1.10